Lowest calculated barriers found (electronic energies, gas phase; relative to separate molecules; products apart, ions in contact; ±0.7 kcal/mol)

C/C=N/C(N)OCCO
* C/C=N/C=N.OCCO, reaction energy 16.5 kcal/mol, barrier 49.7 kcal/mol
* C=CNC(N)OCCO, reaction energy 7.9 kcal/mol, barrier 74.3 kcal/mol  ([1,3] hydrogen shift)
* C=COC(N)/N=C/C.O, reaction energy 12.8 kcal/mol, barrier 80.0 kcal/mol  (loss of water)
* C/C=N/C(N)OC.C=O, reaction energy 23.4 kcal/mol, barrier 91.4 kcal/mol  (loss of formaldehyde)
COC(=O)/C=C/[N+](=O)[O-].Cl
* CO/C(O)=C/C(Cl)[N+](=O)[O-], reaction energy 6.0 kcal/mol, barrier 20.4 kcal/mol  (addition)
* COC(=O)/C=C/[N+](=O)O.[Cl-], reaction energy 29.4 kcal/mol, barrier 30.7 kcal/mol  (hydrogen transfer between molecules)
* COC(=O)C(Cl)/C=[N+](\[O-])O, reaction energy -3.7 kcal/mol, barrier 35.7 kcal/mol  (addition)
* COC(=O)/C=C/Cl.O=NO, reaction energy -2.8 kcal/mol, barrier 45.5 kcal/mol
* COC(=O)C(Cl)C[N+](=O)[O-], reaction energy -16.1 kcal/mol, barrier 48.7 kcal/mol  (addition)
* COC(=O)CC(Cl)[N+](=O)[O-], reaction energy -16.8 kcal/mol, barrier 50.8 kcal/mol  (addition)
CC1C2CC2[BH-]2C[S+]21
* C[C@@H]1SBC[C@@H]2C[C@@H]21, reaction energy 6.7 kcal/mol, barrier 50.0 kcal/mol
* CB1S[C@@H](C)[C@H]2C[C@@H]12, reaction energy -29.6 kcal/mol, barrier 53.9 kcal/mol